Computed reactions and barriers (gas phase, no zero-point energy; products apart; closed-shell steps only; from a machine-learned potential)

reactant: C[C:2](C=[CH2:1])(CN)[CH2:3][NH2:4]
product: C/[C:2](=C\[CH3:1])CN.[CH2:3]=[NH:4]
bonds: broken C2–C3, N4–H5; formed C1–H5
barrier: 221 ± 2 kJ/mol
reaction energy: 86 ± 2 kJ/mol

reactant: C=C[C:1](C)(CN)[CH2:2][NH2:3]
product: C=C[CH:1](C)CN.[CH2:2]=[NH:3]
bonds: broken C1–C2, N3–H4; formed C1–H4
barrier: 416 ± 2 kJ/mol
reaction energy: 93 ± 2 kJ/mol

---

reactant: C[S:1]CC#[N+][C:2](C)(C)[CH3:3]
product: C[S+:1](CC#[N+][C-:2](C)C)[CH3:3]
bonds: broken C2–C3; formed S1–C3
barrier: 370 ± 9 kJ/mol
reaction energy: 153 ± 3 kJ/mol